Calculated reactions, lowest barriers found (gas phase, electronic energies; relative to the pair in contact; products in contact; from a machine-learned potential, ±4 kJ/mol)

C=[N+]([O-])[O-].Cc1ccc(C(C)Br)cc1
* C=[N+]([O-])OC(C)c1ccc(C)cc1.[Br-], energy change -50 kJ/mol; activation energy 63 kJ/mol  (substitution at carbon)
* Cc1ccc(C(C)C[N+](=O)[O-])cc1.[Br-], energy change -159 kJ/mol; activation energy 65 kJ/mol  (substitution at carbon)
* C=[N+]([O-])OC1C=C(C)C=C/C1=C\C.[Br-], energy change 82 kJ/mol; activation energy 130 kJ/mol